Calculated reaction energies (electronic energies, gas phase; reactants and products apart; ±0.8 kcal/mol)

# C/C(O)=N\C=O.CN1CC1P
→ C/C(O)=N\[C@@H](O)P[C@@H]1CN1C: reaction energy -9 kcal/mol
→ CC(=N)O.CN1CC1PC=O: reaction energy +3 kcal/mol
→ CN1[C@@H](P)[C@@H]1[C@](C)(O)/N=C\O: reaction energy -10 kcal/mol
→ CN1COC=N[C@@](C)(O)[C@H]1P: reaction energy -18 kcal/mol